Lowest calculated barriers found (electronic energies, gas phase; reactants and products apart; closed-shell steps only)

Reactions of N#CC(=O)C1C=C1

| product | barrier (kcal/mol) | reaction energy (kcal/mol) |
|---|---|---|
| C=C=CC(=O)C#N | 45.8 ± 2.1 | -19.7 ± 0.5 |
| O=C=C=NC1C=C1 | 49.2 ± 0.5 | 45.9 ± 0.5 |
| C#N.C1=CC=1.[C-]#[O+] | 78.4 ± 0.6 | 53.0 ± 0.5 |

---

Reactions of S=NC1=[NH+]CC=C1[N-]Br

| product | barrier (kcal/mol) | reaction energy (kcal/mol) |
|---|---|---|
| [S-]/N=C1\[NH+]=CC\C1=N\Br | 29.6 ± 2.1 | -11.0 ± 2.1 |
| S/N=C1\NC=C\C1=N\Br | 39.0 ± 2.1 | -35.6 ± 2.1 |
| C=C/C(=N/Br)C(=N)N=S | 42.2 ± 2.1 | 2.6 ± 2.1 |
| S=NC1=NCC/C1=N\Br | 65.8 ± 2.1 | -13.3 ± 2.1 |
| S=NC1=NCC/C1=N/Br | 66.2 ± 2.1 | -9.2 ± 2.1 |

---

Reactions of CC1N=NCN1.FC1N=CCN1

| product | barrier (kcal/mol) | reaction energy (kcal/mol) |
|---|---|---|
| C[C@H]1NC=NN1[C@H]1CN[C@H](F)N1 | 34.1 ± 0.8 | -21.7 ± 0.8 |
| CC1=NN([C@H]2CN[C@H](F)N2)CN1 | 34.7 ± 0.9 | -23.1 ± 0.8 |
| C[C@H]1NCN([C@H]2CNC(F)=N2)N1 | 35.8 ± 0.8 | -15.8 ± 0.8 |
| C[C@H]1NCNN1[C@H]1CNC(F)=N1 | 47.0 ± 0.8 | -16.3 ± 0.8 |

---

Reactions of CCOC1NC(S)=C=CO1

| product | barrier (kcal/mol) | reaction energy (kcal/mol) |
|---|---|---|
| CCOC1NC(=S)C=CO1 | 9.9 ± 0.7 | -57.1 ± 0.7 |
| C#CC(=N)S.CCOC=O | 25.6 ± 0.7 | -14.8 ± 0.7 |
| CCOC1[NH2+]C([S-])=C=CO1 | 35.6 ± 0.8 | 15.7 ± 0.7 |
| C#CC(S)NC(=O)OCC | 60.5 ± 0.7 | -41.6 ± 0.7 |

---

Reactions of CCO/C(N)=C(\C=O)ON

| product | barrier (kcal/mol) | reaction energy (kcal/mol) |
|---|---|---|
| CCOC(=N)C(=O)C=O.N | 20.9 ± 2.1 | -31.7 ± 0.7 |

---

Reactions of CCCN(C#COC)CC

| product | barrier (kcal/mol) | reaction energy (kcal/mol) |
|---|---|---|
| CCN1[C][C@H](OC)[C@H](C)C1 | 44.3 ± 0.7 | -18.5 ± 0.7 |
| CCCN1[C]C(OC)CC1 | 45.4 ± 0.8 | -17.6 ± 0.7 |
| CC[N+]1(/[C-]=C/OC)CCC1 | 55.9 ± 2.1 | 31.6 ± 0.7 |
| CCC[N+](=C=C(C)[O-])CC | 61.5 ± 0.8 | -27.2 ± 0.7 |
| C=CC.CCNC#COC | 79.7 ± 0.7 | 19.9 ± 0.7 |

---

Reactions of C=CC(C)/C(C=O)=C/O

| product | barrier (kcal/mol) | reaction energy (kcal/mol) |
|---|---|---|
| CC1=C(C=O)C(O)CC1 | 77.4 ± 0.4 | -14.6 ± 0.4 |
| C#C.C/C=C(\C=O)CO | 84.5 ± 0.4 | 48.7 ± 0.4 |

---

Reactions of CCSC(C)C(C)(C)C

| product | barrier (kcal/mol) | reaction energy (kcal/mol) |
|---|---|---|
| C=CC(C)(C)C.CCS | 69.7 ± 0.7 | 22.4 ± 0.6 |
| C[C@@H](S)[C@@H](C)C(C)(C)C | 101.1 ± 2.1 | 3.9 ± 0.6 |

---

Reactions of CCC/C(CO)=C(\N)C#CCl

| product | barrier (kcal/mol) | reaction energy (kcal/mol) |
|---|---|---|
| CCCC1(C(N)=C=CCl)CO1 | 60.6 ± 0.8 | 3.4 ± 0.8 |
| CCCC1COC(Cl)=C=C1N | 62.8 ± 0.8 | -0.3 ± 0.8 |
| C=O.CCC/C=C(\N)C#CCl | 71.2 ± 2.1 | 21.3 ± 0.8 |
| CCCC(CO)C(=N)C#CCl | 71.5 ± 0.8 | 0.3 ± 0.8 |

---

Reactions of NCC(N)NC(=O)CCO

| product | barrier (kcal/mol) | reaction energy (kcal/mol) |
|---|---|---|
| NCC(N)/N=C(\O)CCO | 36.9 ± 0.7 | 11.7 ± 0.7 |
| C=C(O)NC(N)CN.C=O | 47.1 ± 0.7 | 44.5 ± 0.7 |
| NC[C@H](N)N[C@@]1(O)CCO1 | 52.2 ± 0.7 | 25.4 ± 0.7 |
| N=CCN.NC(=O)CCO | 57.8 ± 0.7 | 17.6 ± 0.7 |
| NCC(N)N.O=C1CCO1 | 58.1 ± 0.7 | 28.1 ± 0.7 |
| C=CC(=O)NC(N)CN.O | 66.5 ± 0.7 | 12.9 ± 0.7 |
| NC[C@@H]1N[C@](O)(CCO)N1 | 74.0 ± 0.7 | 27.7 ± 0.7 |

---

Reactions of CC(O)(S)S.S=C1CC=CS1

| product | barrier (kcal/mol) | reaction energy (kcal/mol) |
|---|---|---|
| CC(S)(S)OC1CCC(=S)S1 | 48.5 ± 0.8 | -14.8 ± 0.8 |

---

Reactions of C/C=N/C(=O)O.Clc1ccco1

| product | barrier (kcal/mol) | reaction energy (kcal/mol) |
|---|---|---|
| C[C@H]1N=C(O)O[C@@H]2C=C(Cl)O[C@H]12 | 23.7 ± 0.8 | -6.5 ± 0.9 |
| CC(N=C(O)O)c1ccoc1Cl | 32.8 ± 0.8 | -9.8 ± 0.8 |
| C/C=N/C(=O)OC1C=C(Cl)OC1 | 36.6 ± 0.8 | -0.4 ± 0.8 |
| C/C=N/C(=O)OC1(Cl)CC=CO1 | 37.1 ± 0.8 | -2.6 ± 0.8 |
| C/C=N/[C@]1(O)O[C@H]2C=C[C@]1(Cl)O2 | 40.7 ± 0.9 | 17.4 ± 0.8 |